Calculated start, saddle point and product (gas phase, electronic energies; ±0.6 kcal/mol)

C[C@@H](S)[C@@](C)(O)P(C)C → C=C(C(C)S)P(C)C.O (loss of water)

Start (Å)
C -0.285 2.574 -0.929
C -0.821 1.190 -0.579
S -1.847 0.672 -1.993
C 0.297 0.189 -0.215
C 1.285 -0.041 -1.363
O 1.059 0.764 0.855
P -0.442 -1.473 0.273
C -1.257 -1.041 1.864
C 1.065 -2.278 0.940
H 0.324 2.540 -1.831
H -1.112 3.259 -1.108
H 0.325 2.961 -0.116
H -1.478 1.287 0.290
H -2.073 -0.585 -1.588
H 1.338 -1.087 -1.663
H 2.276 0.272 -1.039
H 1.005 0.527 -2.247
H 0.466 0.914 1.597
H -2.117 -0.393 1.694
H -0.579 -0.572 2.583
H -1.627 -1.962 2.313
H 0.759 -3.162 1.501
H 1.711 -2.607 0.128
H 1.620 -1.606 1.592

Saddle point (Å), 61 kcal/mol above the start
C -0.749 2.544 0.135
C -1.152 1.090 -0.051
S -2.516 1.074 -1.279
C -0.075 0.185 -0.576
C 0.945 0.695 -1.427
O 1.512 0.583 0.977
P -0.322 -1.585 -0.374
C -0.580 -1.738 1.428
C 1.374 -2.242 -0.541
H -0.533 3.026 -0.817
H -1.568 3.086 0.607
H 0.135 2.582 0.765
H -1.537 0.700 0.887
H -2.719 -0.249 -1.285
H 1.443 -0.017 -2.073
H 1.646 0.876 -0.443
H 0.751 1.653 -1.893
H 1.849 0.760 1.865
H -1.567 -1.380 1.712
H 0.198 -1.167 1.937
H -0.519 -2.794 1.689
H 1.698 -2.223 -1.579
H 1.354 -3.282 -0.217
H 2.050 -1.660 0.083

Product (Å), 6 kcal/mol from the start
C -0.924 2.575 -0.130
C -1.271 1.097 -0.218
S -2.743 0.974 -1.306
C -0.157 0.203 -0.711
C 0.923 0.690 -1.339
O 1.993 0.469 1.781
P -0.457 -1.592 -0.502
C -0.585 -1.711 1.328
C 1.224 -2.280 -0.733
H -0.701 2.989 -1.112
H -1.765 3.129 0.284
H -0.061 2.721 0.520
H -1.576 0.759 0.772
H -2.760 -0.362 -1.395
H 1.705 0.042 -1.706
H 1.700 0.634 0.878
H 1.040 1.748 -1.531
H 2.742 1.051 1.912
H -1.534 -1.298 1.667
H 0.238 -1.215 1.842
H -0.585 -2.771 1.583
H 1.516 -2.225 -1.780
H 1.188 -3.334 -0.457
H 1.965 -1.776 -0.113

Bond lengths, start to saddle to product (Å; atoms in order): C4–O6 1.43, 2.26, 3.30; C5–H16 1.09, 1.22, 2.35; O6–H16 2.30, 1.46, 0.96